Lowest calculated barriers found (electronic energies, gas phase; reactants and products apart; closed-shell steps only)

reaction, reaction energy, barrier (eV)
CC/C(=N/C(Br)=N/O)[SiH2]C >> Br.CC/C(=N/C#[N+][O-])[SiH2]C  1.40 ± 0.03  1.62 ± 0.03
CC/C(=N/C(Br)=N/O)[SiH2]C >> C[SiH2]C1(/N=C(/Br)NO)CC1  0.77 ± 0.03  2.31 ± 0.03
CC/C(=N/C(Br)=N/O)[SiH2]C >> C/C=C(\N/C(Br)=N/O)[SiH2]C  -0.09 ± 0.03  2.94 ± 0.03
CC1(CC(N)=O)COC1 >> CC1(CC(=N)O)COC1  0.49 ± 0.03  1.97 ± 0.03
CC1(CC(N)=O)COC1 >> C=C(C)CC(N)=O.C=O  0.35 ± 0.03  2.98 ± 0.03
CC1(CC(N)=O)COC1 >> CC1(/C=C(/N)O)COC1  1.06 ± 0.03  3.03 ± 0.03
CC1(CC(N)=O)COC1 >> CC1(CO)CNC(=O)C1  -1.02 ± 0.03  3.05 ± 0.03
CC1(CC(N)=O)COC1 >> CC1(C=C=O)COC1.N  1.68 ± 0.03  3.29 ± 0.03
CC1(CC(N)=O)COC1 >> CC1(C)COC1.N=C=O  0.69 ± 0.03  3.73 ± 0.03
C=C1NN2CC12.C=C1OC2SN12 >> O/C(CCC1=NN2CC12)=N\C=S  -3.40 ± 0.04  0.86 ± 0.09
CC1(OO)C(O)=C1ON=O >> CC(=O)C(=C=O)ON=O.O  -4.21 ± 0.03  0.96 ± 0.03
CC1(OO)C(O)=C1ON=O >> C/C(OO)=C(/[C]O)ON=O  0.39 ± 0.03  1.11 ± 0.03
CC1(OO)C(O)=C1ON=O >> CC1(OON=O)C(O)=C1O  -0.27 ± 0.03  1.60 ± 0.03
CC1(OO)C(O)=C1ON=O >> CC(OO)C(=C=O)ON=O  -1.45 ± 0.03  2.76 ± 0.03
CPN(C)/C=C(\O)CCl >> CCl.CPN(C)C=C=O  1.25 ± 0.03  4.46 ± 0.03
C/C(N)=C(/C#CCl)OCF >> CC(=N)C(=C=CCl)OCF  -0.22 ± 0.03  1.71 ± 0.03
C/C(N)=C(/C#CCl)OCF >> CC(N)=C=C=CCl.O=CF  0.00 ± 0.03  2.21 ± 0.03
C/C(N)=C(/C#CCl)OCF >> C=C(N)C(=C=CCl)OCF  -0.04 ± 0.03  3.06 ± 0.03
CCCC1=C(C)CCO1 >> CCCC(=O)C1(C)CC1  0.14 ± 0.02  2.57 ± 0.02
CCCC1=C(C)CCO1 >> C/C=C(/C)C(=O)CCC  -0.05 ± 0.02  3.07 ± 0.02
CCCC1=C(C)CCO1 >> CCCC1=C(C)[CH-]C[OH+]1  3.30 ± 0.02  3.69 ± 0.02
OCCC#CCCF >> C=C=CCCF.C=O  0.97 ± 0.02  2.09 ± 0.02
OCCC#CCCF >> C=CC#CCCO.F  0.48 ± 0.02  2.74 ± 0.02
OCCC#CCCF >> C=C=C(CO)CCF  0.08 ± 0.02  3.24 ± 0.02
OCCC#CCCF >> FCC/C=C1\CCO1  -0.18 ± 0.02  3.54 ± 0.03
OCCC#CCCF >> C=C=C(CF)CCO  0.08 ± 0.02  3.55 ± 0.03
OCCC#CCCF >> C=O.CC#CCCF  0.81 ± 0.02  4.08 ± 0.02
C/N=C/C(C)=C(\F)Cl >> CC1=CN(C)C1(F)Cl  0.40 ± 0.03  1.77 ± 0.02
C/N=C/C(C)=C(\F)Cl >> C=N/C=C(\C)C(F)Cl  -0.22 ± 0.02  3.82 ± 0.02
C/N=C/C(C)=C(\F)Cl >> C/N=C/C(F)=C(\C)Cl  -0.15 ± 0.02  4.75 ± 0.02
C/C=C(/F)C(=C=C(C)C)N=N >> C/C=C(/F)C#CC(C)C.N#N  -2.33 ± 0.03  0.56 ± 0.03
C/C=C(/F)C(=C=C(C)C)N=N >> CCC(F)=C=C=C(C)C.N#N  -2.01 ± 0.03  0.83 ± 0.03
BN/C=N\CO >> [BH3-]/[NH+]=C\N=C\O  0.68 ± 0.02  0.99 ± 0.02
BN/C=N\CO >> OC[N+]1=CN[BH2-]1  0.10 ± 0.02  1.61 ± 0.02
BN/C=N\CO >> B/N=C\N=C/O.[H][H]  1.19 ± 0.02  2.91 ± 0.02
BN/C=N\CO >> BNC(O)N=C  -0.01 ± 0.02  2.98 ± 0.02
N#Cc1ccc(S)o1 >> N#CC1=CCC(=S)O1  0.26 ± 0.02  2.43 ± 0.02
N#Cc1ccc(S)o1 >> N#CC(=O)C=C=CS  1.35 ± 0.02  3.40 ± 0.03
N#Cc1ccc(S)o1 >> N#CC=C=CC(=O)S  0.88 ± 0.02  3.71 ± 0.02